Calculated reactions, lowest barriers found (electronic energies, gas phase; relative to separate molecules; products apart, ions in contact; closed-shell steps only; from a machine-learned potential)

reaction, barrier, reaction energy (kJ/mol)
CC(C)NN(C)CO>>C=O.CNNC(C)C,177 ± 2,89 ± 2
CC(C)NN(C)CO>>C=NC.CC(C)=N.O,364 ± 2,16 ± 2
CC(C)NN(C)CO>>C.C/C=N/N(C)CO,381 ± 9,36 ± 2
COC(F)(F)/C(C)=N\N>>CO/C(F)=C(\C)N=N.F,162 ± 3,117 ± 3
COC(F)(F)/C(C)=N\N>>CO/C(F)=C(/C)N=N.F,166 ± 3,120 ± 3
COC(F)(F)/C(C)=N\N>>CC(N=N)=C(F)F.CO,241 ± 3,151 ± 3
COC(F)(F)/C(C)=N\N>>C=C(NN)C(F)(F)OC,291 ± 3,35 ± 3
COC(F)(F)/C(C)=N\N>>C=O.CC(NN)=C(F)F,301 ± 3,162 ± 3
COC(F)(F)/C(C)=N\N>>CC1(NN)COC1(F)F,412 ± 3,26 ± 3
CNC1(Br)C=CNOC1>>CNC1=CC=[NH+]OC1.[Br-],38 ± 3,-15 ± 3
CNC1(Br)C=CNOC1>>C/N=C(/CO)C(Br)C=N,172 ± 9,-99 ± 3
CNC1(Br)C=CNOC1>>Br.CNC1=CC=NOC1,187 ± 3,26 ± 3
CC(/N=C\O)NO>>CC(/N=C\O)[NH2+][O-],60 ± 2,41 ± 2
CC(/N=C\O)NO>>C.O=C/N=C/NO,239 ± 2,30 ± 2
CCC(C)(F)C1(Cl)CC1>>C=C(CC)C1(Cl)CC1.F,240 ± 3,66 ± 3
CCC(C)(F)C1(Cl)CC1>>C=C(CCl)C(C)(F)CC,248 ± 9,-25 ± 3
CCC(C)(F)C1(Cl)CC1>>C/C=C(/Cl)C(C)(F)CC,298 ± 3,-25 ± 3
CCC(C)(F)C1(Cl)CC1>>CCC(C)(F)C1=CC1.Cl,298 ± 3,171 ± 3
CCC(C)(F)C1(Cl)CC1>>C=C[C@@H](Cl)[C@](C)(F)CC,298 ± 3,-27 ± 3
CCC(C)(F)C1(Cl)CC1>>CC[C@@](C)(F)[C@H]1C[C@H]1Cl,400 ± 3,8 ± 3
CCC(C)(F)C1(Cl)CC1>>C/C=C(\C)F.ClC1CC1,466 ± 3,109 ± 3
CC(C)(C)C(=O)CC=S>>CC(C)(C)C(=O)/C=C/S,227 ± 3,-11 ± 3
CC(C)(C)C(=O)CC=S>>CC(C)(C)C1(O)C=CS1,230 ± 3,49 ± 3
CC(C)(C)C(=O)CC=S>>CC(C)(C)C(=O)C1CS1,236 ± 3,-10 ± 3
CC(C)(C)C(=O)CC=S>>CC(C)(C)/C(O)=C/C=S,238 ± 3,-26 ± 3
CC(C)(C)C(=O)CC=S>>C=C=S.CC(C)(C)C=O,281 ± 9,117 ± 3
FC1=CNN1.OC(O)C1=CC1>>OC(O)C1(C2(F)C=NN2)CC1,70 ± 3,-287 ± 3
FC1=CNN1.OC(O)C1=CC1>>OC(O)C1(C2NN=C2F)CC1,71 ± 3,-289 ± 3
C=NC(=C=O)SC(C)CCC>>CCC/C(C)=[S+]\C(=C=O)[N-]C,216 ± 3,204 ± 9
C=NC(=C=O)SC(C)CCC>>C=CCCC.C=NC(=S)C=O,225 ± 3,96 ± 3
C=NC(=C=O)SC(C)CCC>>C/C=C\CC.C=NC(=S)C=O,231 ± 3,92 ± 3
C=NC(=C=O)SC(C)CCC>>C=NC#CO.CCCC(C)=S,275 ± 3,233 ± 3
O=CSCON1CC1F>>C=S.O=CON1CC1F,231 ± 3,73 ± 3
O=CSCON1CC1F>>CC(F)N1OCSC1=O,253 ± 9,-175 ± 3
O=CSCON1CC1F>>FC1C=N1.O=CSCO,255 ± 9,-50 ± 3
O=CSCON1CC1F>>F.O=CSCON1C=C1,363 ± 3,170 ± 3
C=C(C)/N=C\N>>CC(C)=NC=N,128 ± 2,2 ± 2
CC1=C(CN)CC1>>C=C(C)C(=C)CN,155 ± 2,-32 ± 2
CC1=C(CN)CC1>>C=C1CC=C1C.N,316 ± 2,57 ± 2
CC1=C(CN)CC1>>C[C@@H]1CC[C@]12CN2,349 ± 2,39 ± 2
CC1=C(CN)CC1>>C=N.CC1=CCC1,447 ± 2,103 ± 2
CCC(=C=O)C(C)(F)ONS>>CCC1C(=O)[NH+]([S-])OC1(C)F,95 ± 3,-42 ± 3
CCC(=C=O)C(C)(F)ONS>>CCC(=C=O)C(C)(O)F.N=S,180 ± 3,-17 ± 9
CCC(=C=O)C(C)(F)ONS>>CC/C(C=O)=C(\C)F.O=NS,216 ± 4,46 ± 3
CCC(=C=O)C(C)(F)ONS>>CC/C(C(=O)S)=C(/C)F.N=O,232 ± 3,44 ± 3